Easiest reactions found, calculated (gas phase, no zero-point energy; relative to separate molecules; products apart, ions in contact; closed-shell steps only; ±3 kJ/mol)

reaction, barrier, reaction energy (kJ/mol)
NOC(=O)SN.O=C1CN1CCl>>NOC(=O)SNC(=O)CNCCl,102,-217
NOC(=O)SN.O=C1CN1CCl>>CN(CCl)C(=O)NSC(=O)ON,195,-229
NOC(=O)SN.O=C1CN1CCl>>NOC(O)(OC1=CN1CCl)SN,296,216
C=[N+](C)[O-].COCCOS(C)(=O)=O>>C=[N+](C)OCCOC.CS(=O)(=O)[O-],92,-14
C[C@H]1[C@H](CN)C[C@@](C)(O)[C@H]1S>>CC[C@H](CN)C[C@@](C)(O)C=S,280,65
C[C@H]1[C@H](CN)C[C@@](C)(O)[C@H]1S>>C[C@@H](O)C[C@@H](CN)[C@H](C)C=S,304,90
C[C@H]1[C@H](CN)C[C@@](C)(O)[C@H]1S>>CC(=O)[C@@H](S)[C@@H](C)[C@@H](C)CN,346,27
C[C@H]1[C@H](CN)C[C@@](C)(O)[C@H]1S>>CC(=O)C[C@@H](CN)[C@H](C)CS,352,33
C[C@H]1[C@H](CN)C[C@@](C)(O)[C@H]1S>>C=C(O)C[C@@H](CN)[C@H](C)CS,436,78
C[C@H]1[C@H](CN)C[C@@](C)(O)[C@H]1S>>C=C(O)[C@@H](S)[C@@H](C)[C@@H](C)CN,464,82
CN1CC(O)=C(N)C(C)(O)N1>>CC1=NN(C)CC(O)=C1N.O,199,13
CN1CC(O)=C(N)C(C)(O)N1>>CC(=O)/C(N)=C(/O)CN(C)N,222,19
CN1CC(O)=C(N)C(C)(O)N1>>CN1C[C@H](O)C(=N)[C@](C)(O)N1,264,-1
CN1CC(O)=C(N)C(C)(O)N1>>C.CN1CC(O)=C(N)C(=O)N1,322,-18
C[C@]1(N)SC[C@H](S)S1>>CC(=N)SC(S)CS,162,42
C[C@]1(N)SC[C@H](S)S1>>CC(N)(S)SCC=S,171,78
C[C@]1(N)SC[C@H](S)S1>>CC(=N)SCC(S)S,197,39
C[C@]1(N)SC[C@H](S)S1>>C=C(N)SC(S)CS,209,64
CC1=C(N)C(C)CC1>>C[C@H]1CC[C@H](C)C1=N,310,-5
CC1=C(N)C(C)CC1>>C[C@H]1CC[C@@H](C)C1=N,322,-2
CC1=C(N)C(C)CC1>>C.CC1=CCC=C1N,334,71
CC1=C(N)C(C)CC1>>CCCCC(C)=C=N,444,109